Easiest reactions found, calculated (electronic energies, gas phase; reactants and products apart; closed-shell steps only)

reaction, reaction energy, barrier (kJ/mol)
CC1=CCC1S.SC1=CC1Br >> C[C@@H]1[C@@H]([C@@H]2C(=S)[C@@H]2Br)C[C@@H]1S  -146 ± 3  96 ± 3
CC1=CCC1S.SC1=CC1Br >> C[C@@H]1[C@@H]([C@H]2C(=S)[C@H]2Br)C[C@H]1S  -154 ± 3  115 ± 3
CC1=CCC1S.SC1=CC1Br >> C=C1[C@@H](S)C[C@@H]1[C@]1(S)C[C@@H]1Br  -176 ± 3  115 ± 3
CC1=CCC1S.SC1=CC1Br >> C[C@@]1([C@@H]2[C@@H](S)[C@@H]2Br)C=C[C@H]1S  -162 ± 3  117 ± 3
N[C@@H]1CNC[C@@H](O)S1 >> NC(S)CNCC=O  45 ± 2  209 ± 2
N[C@@H]1CNC[C@@H](O)S1 >> N=CCNCC(O)S  51 ± 2  218 ± 2
N[C@@H]1CNC[C@@H](O)S1 >> NCCNCC(O)=S  2 ± 2  241 ± 3
CCC(C=O)(CS)NS >> CCC(C=[OH+])(CS)N[S-]  182 ± 9  187 ± 9
CCC(C=O)(CS)NS >> C=O.CC/C(CS)=[NH+]/[S-]  91 ± 3  192 ± 3
CCC(C=O)(CS)NS >> CC[C@@]1(NS)CS[C@@H]1O  15 ± 3  199 ± 3
CCC(C=O)(CS)NS >> CC[C@@]1(CS)NS[C@@H]1O  27 ± 3  205 ± 9
CCC(C=O)(CS)NS >> C=C.O/C=C(/CS)NS  138 ± 3  267 ± 3
CCC(C=O)(CS)NS >> C=O.CCC1(NS)CS1  113 ± 3  276 ± 3
C#CCC(N)SCN >> C#CCC(N)S.C=N  89 ± 2  221 ± 2
C#CCC(N)SCN >> C=C=C.N=CSCN  56 ± 2  227 ± 2
C#CCC(N)SCN >> C#C/C=C/SCN.N  52 ± 2  261 ± 2
C#CCC(N)SCN >> NC1CC=CNCS1  -115 ± 2  348 ± 9
C[C@@H]1C(=O)[C@H]2C[C@@H]1CO2 >> C[C@H](C=O)[C@H]1[CH-][O+]=CC1  254 ± 2  325 ± 2
C[C@@H]1C(=O)[C@H]2C[C@@H]1CO2 >> CC1=C(O)[C@H]2C[C@@H]1CO2  59 ± 2  335 ± 2
C[C@@H]1C(=O)[C@H]2C[C@@H]1CO2 >> C/C=C(\O)C1CC=CO1  65 ± 2  342 ± 2
C[C@@H]1C(=O)[C@H]2C[C@@H]1CO2 >> C[C@H]1[C@H]2CO[C@@H]3[C@H]2[C@@]31O  156 ± 2  421 ± 2
CC#COCC.FC1=C(F)C1 >> C=C=C(OCC)[C@@]1(F)C[C@@H]1F  -274 ± 3  90 ± 3
C=NC(O)C(=C)SC#N >> C=C(C=O)SC#N.C=N  64 ± 3  175 ± 3
C=NC(O)C(=C)SC#N >> C=NC1OC(=N)SC1=C  -41 ± 3  245 ± 3
C=NC(O)C(=C)SC#N >> C=C=C(O)N=C.N=C=S  114 ± 3  255 ± 9
C=NC(O)C(=C)SC#N >> C=N[C@@H]1O[C@]1(C)SC#N  34 ± 3  292 ± 3
CNCC(=O)C#CC(N)=S >> CNCC(=O)C#CC(=N)S  47 ± 3  167 ± 3
CNCC(=O)C#CC(N)=S >> CNCC(=O)/C=C1\SC1=N  23 ± 3  330 ± 3
CNCC(=O)C#CC(N)=S >> C#CC(=O)CNC.N=C=S  71 ± 3  334 ± 3